Calculated reactions, lowest barriers found (gas phase, electronic energies; reactants and products apart; closed-shell steps only; machine-learned potential)

reaction, barrier, reaction energy (kcal/mol)
CC[C@](C)(CF)[C@H](C)CN>>C=C(C)C(C)(CC)CF.N  73.7 ± 0.7  +10.5 ± 0.7
CC[C@](C)(CF)[C@H](C)CN>>CC(CN)C1(C)CCC1.F  94.0 ± 0.7  +12.8 ± 0.7
CC[C@](C)(CF)[C@H](C)CN>>C=N.CCC(C)(CC)CF  106.2 ± 0.7  +20.1 ± 0.7
O=C1C[C@H]2N[C@H]2C(=O)O1>>NC1C=CC(=O)OC1=O  59.6 ± 0.6  -11.3 ± 0.6
O=C1C[C@H]2N[C@H]2C(=O)O1>>O=C1CC=[NH+]C=C([O-])O1  60.8 ± 2.1  +13.7 ± 0.6
O=C1C[C@H]2N[C@H]2C(=O)O1>>O=C=C[C@H]1N[C@H]1C(=O)O  62.3 ± 0.6  +21.8 ± 0.6
O=C1C[C@H]2N[C@H]2C(=O)O1>>C=C(O)OC(=O)C1C=N1  66.7 ± 0.6  +43.8 ± 0.6
O=C1C[C@H]2N[C@H]2C(=O)O1>>O=C(O)[C@H]1[C@H]2CC(=O)N12  79.6 ± 0.7  +24.6 ± 0.6
C=CC(N)CF.N[N+]1=CCC[CH-]1>>NC(CF)CCN[N+]1=CCC[CH-]1  57.5 ± 0.9  -21.2 ± 0.8
C=C(N)/C=C\S.N#C[C@H]1[C@H]2NN12>>N=C(/C=C\S)CC(=N)[C@H]1[C@H]2NN12  21.2 ± 0.8  -9.8 ± 0.9
C=C(N)/C=C\S.N#C[C@H]1[C@H]2NN12>>NC1=C[C@@H](S)N=C([C@H]2[C@H]3NN23)C1  29.4 ± 0.8  -25.0 ± 0.9
C=C(N)/C=C\S.N#C[C@H]1[C@H]2NN12>>CC(=N)/C=C\S.N#C[C@H]1[C@H]2NN12  40.0 ± 0.8  -6.7 ± 0.8
C=C(N)/C=C\S.N#C[C@H]1[C@H]2NN12>>C=C(N)/C=C\SC(=N)[C@H]1[C@H]2NN12  50.5 ± 0.8  -7.5 ± 0.9
N=C1CC1(N)F.OC1=CC12CC2>>N=C1CC1(N)F.O=C=CC1CC1  28.9 ± 0.8  -49.9 ± 0.8
C=CSC(=O)C(=C)C>>C=C1CC(C)SC1=O  46.9 ± 2.1  -20.9 ± 0.6
C=CSC(=O)C(=C)C>>C=CSC(O)=C1CC1  76.0 ± 2.1  +38.8 ± 0.6
N#CCC(=O)ON1BNC1>>C=[NH+]/[BH-]=N/OC(=O)CC#N  30.2 ± 0.7  +15.5 ± 0.7
C[C@H]1S[C@H]2NN12>>CC1[N-][NH+]=CS1  36.2 ± 2.0  -14.3 ± 0.4
C[C@H]1S[C@H]2NN12>>CC1SN1C=N  40.2 ± 2.0  -25.8 ± 0.4
C[C@H]1S[C@H]2NN12>>CC(S)N1C=N1  48.2 ± 0.4  +11.1 ± 0.4
CC1=C=CSCO1>>C#CC(C)=O.C=S  26.3 ± 0.5  +10.9 ± 0.5
CC1=C=CSCO1>>C=O.CC#CC=S  28.2 ± 0.5  +11.2 ± 0.5
CC1=C=CSCO1>>CC#CCSC=O  53.1 ± 0.5  -22.5 ± 0.5
C[C@H]1OCNCC[C@@H]1CO>>C=NCC[C@H](CO)[C@@H](C)O  64.1 ± 0.7  +7.4 ± 0.7
C[C@H]1OCNCC[C@@H]1CO>>C=O.C[C@H]1NCC[C@@H]1CO  68.4 ± 0.7  +15.8 ± 0.7
C[C@H]1OCNCC[C@@H]1CO>>C=CC(CO)CCNCO  70.3 ± 0.7  +12.2 ± 0.7
C[C@H]1OCNCC[C@@H]1CO>>C/C=C(\CO)CCNCO  87.1 ± 2.1  +11.1 ± 0.7
C[C@H]1OCNCC[C@@H]1CO>>CC[C@H](CO)[C@@H](C)OC=N  92.0 ± 2.1  -4.6 ± 0.7
C[C@H]1OCNCC[C@@H]1CO>>C=O.CC1CCCNCO1  94.6 ± 0.7  +18.4 ± 0.7
C[C@H]1OCNCC[C@@H]1CO>>C=NCO[C@H](C)[C@H](C)CO  103.8 ± 0.7  +13.2 ± 0.7
CC1=C(N)[C@@H]2C[C@H](C1)C2>>CC1=C(N)C(C)CC=C1  70.2 ± 2.1  -11.6 ± 0.6
CC1CN1C(=O)Cl>>C=CC/N=C(\O)Cl  38.2 ± 0.5  +6.8 ± 0.5
CC1CN1C(=O)Cl>>CC1CN=C(Cl)O1  45.8 ± 0.5  -8.8 ± 0.5
CC1CN1C(=O)Cl>>CC(CCl)N=C=O  54.8 ± 0.5  -21.9 ± 0.5
CC1CN1C(=O)Cl>>CC(Cl)CN=C=O  55.8 ± 0.5  -22.1 ± 0.5
CC1CN1C(=O)Cl>>CC(C)=NC(=O)Cl  59.5 ± 2.1  -17.8 ± 0.5
CC1CN1C(=O)Cl>>C=NC(C)Cl.[C-]#[O+]  71.1 ± 0.5  +2.4 ± 0.5